Lowest calculated barriers found (gas phase, no zero-point energy; reactants and products apart)

CC[C@]1(CN)CCC2=C[C@H]21
→ C=C(CC)CN.C=C1C=C1: barrier 54.7 ± 0.8 kcal/mol; energy change 31.0 ± 0.7 kcal/mol
→ C=N.CC[C@@H]1CCC2=C[C@H]21: barrier 103.0 ± 0.7 kcal/mol; energy change 24.2 ± 0.7 kcal/mol
→ C=CC(CC)(CN)C1C=C1: barrier 107.7 ± 0.7 kcal/mol; energy change 6.8 ± 0.7 kcal/mol

OC1=C2CN2N1.OPCCS
→ O[C@]1(OPCCS)NN2C[C@@H]21: barrier 1.9 ± 0.8 kcal/mol; energy change -55.8 ± 0.8 kcal/mol

CNNC1=CS1.[O-]C(F)=C=[NH+]P
→ CNNC1(/C(NP)=C(\[O-])F)C=[S+]1: barrier 6.0 ± 0.9 kcal/mol; energy change -37.2 ± 2.2 kcal/mol

CCN1N=CNS1
→ CC/N=N\C=[NH+]/[S-]: barrier 25.4 ± 0.5 kcal/mol; energy change 19.3 ± 0.5 kcal/mol
→ CC[NH+]1N=C[N-]S1: barrier 48.0 ± 0.5 kcal/mol; energy change 9.3 ± 0.5 kcal/mol
→ C1N=NSN1.C=C: barrier 55.8 ± 0.5 kcal/mol; energy change 13.8 ± 0.5 kcal/mol
→ CCN1N=CN=[SH]1: barrier 58.5 ± 0.5 kcal/mol; energy change 18.9 ± 0.5 kcal/mol

C=C1N=C(O)C1F
→ C=C=N/C(O)=C/F: barrier 38.7 ± 0.5 kcal/mol; energy change 12.5 ± 0.5 kcal/mol
→ C=C1NC(=O)C1F: barrier 49.5 ± 0.5 kcal/mol; energy change -15.7 ± 0.5 kcal/mol
→ C=C(CF)N=C=O: barrier 75.0 ± 0.5 kcal/mol; energy change -28.2 ± 0.5 kcal/mol
→ CC1=NC(=O)C1F: barrier 81.8 ± 0.6 kcal/mol; energy change -11.6 ± 0.5 kcal/mol
→ CC1=NC(O)=C1F: barrier 88.8 ± 0.5 kcal/mol; energy change 35.4 ± 0.5 kcal/mol

C[C@]1([C@@H](O)F)CC[C@@H]1Cl
→ C[C@]1(C=O)CC[C@@H]1Cl.F: barrier 45.9 ± 0.6 kcal/mol; energy change 12.2 ± 0.6 kcal/mol
→ C[C@@]1([C@@H](O)F)C=CC1.Cl: barrier 63.4 ± 0.6 kcal/mol; energy change 24.9 ± 0.6 kcal/mol
→ C[C@@H]1CC[C@@H]1Cl.O=CF: barrier 88.9 ± 0.6 kcal/mol; energy change 11.7 ± 0.6 kcal/mol
→ C[C@]1(O)CC[C@H](Cl)[C@@H]1F: barrier 98.8 ± 0.6 kcal/mol; energy change -6.8 ± 0.6 kcal/mol
→ C[C@]1(O)[C@@H](F)CC[C@@H]1Cl: barrier 101.4 ± 0.6 kcal/mol; energy change -12.9 ± 0.6 kcal/mol